Isomers by computed energy, kJ/mol (electronic energies, gas phase; best shapes found; machine-learned potential)

isomer,energy
CCC(C)C(=O)OC,0
CO[C@@H]1OCC[C@H]1C,83 ± 1
COCCC(C)C=O,111 ± 1
COCC(C)CC=O,112 ± 1
C=C[C@@H](C)[C@@H](O)OC,119 ± 1
CO/C=C(\C)CCO,152 ± 1

---

isomer,energy
C=C(/C=C\B(O)O)CC,0
CC[C@]12C[C@H](C1)B(O)O2,32 ± 3
CCC1=CC(B(O)O)C1,37 ± 3

---

isomer,energy
C/N=C1\SC(C)(C)C1N,0
C=C(C)C(N)/C(S)=N/C,44 ± 3
CNC1=C(N)C(C)(C)S1,49 ± 3

---

isomer,energy
C=C(C)/C(=C/C)[Si@@H](O)[C@H](C)N,0
CC1=C([Si@@H](O)[C@H](C)N)[C@@H](C)C1,16 ± 3
C[C@H]1C[C@@]2(C)C[C@H](N)[Si@H](O)[C@H]12,23 ± 3
CC[NH2+][Si@H]([O-])C1=C(C)C[C@@H]1C,39 ± 3

---

isomer,energy
O=C=C(/C=N\Cl)C(=O)F,0
O=C=C([C]NCl)C(=O)F,131 ± 3
O=C=C=C(O)/C(F)=N/Cl,137 ± 3
O=C(F)C1C(=O)/C1=N/Cl,185 ± 3
O=C(F)C1=C(O)C/1=N/Cl,192 ± 3
O=C1C(=N/Cl)/C1=C(/O)F,252 ± 3

---

isomer,energy
C=C(/C=C/CC)S(C)(=O)=O,0
CCC1C=C(S(C)(=O)=O)C1,46 ± 3
CC[C@H]1[C@@H]2[C@H]1[C@H]2S(C)(=O)=O,111 ± 3
CCC1=CC(=S(C)(=O)O)C1,237 ± 3

---

isomer,energy
FC1CC(Br)=CC1(F)F,0
C=C(Br)/C=C/C(F)(F)F,15 ± 3
C=C(Br)/C=C\C(F)(F)F,40 ± 3
FC(F)(F)C1C=C(Br)C1,43 ± 3
FC1(F)[C@@H]2C[C@@](F)(Br)[C@@H]21,142 ± 3

---

isomer,energy
S/C=C/CCBCl,0
S[C@@H]1BCC[C@@H]1Cl,47 ± 2
BCCC(Cl)C=S,150 ± 2
B[C@@H](S)[C@@H](Cl)C=C,165 ± 2

---

isomer,energy
N[C@@]1(Cl)CN[C@H](F)N1,0
NC(N)(Cl)C/N=C\F,26 ± 2
NC(N)C(Cl)/N=C\F,54 ± 2

---

isomer,energy
C/C=C/[C@@]1(C)O[C@H](C)C1=O,0
CC[C@@H]1C(=O)[C@]2(C)O[C@]12C,28 ± 2
CC/C=C(/C)OC(C)=C=O,69 ± 2